Computed reactions, easiest found (gas phase, no zero-point energy; reactants and products apart; closed-shell steps only)

Start: CNC[C@H]1[C@H](N)C=C(F)[C@@H]1P
* CN1C[C@H]2[C@H](N)C[C@]1(F)[C@@H]2P, barrier 57.0 ± 0.8 kcal/mol, ΔE -9.5 ± 0.8 kcal/mol
* CNC[C@H]1[C@H](N)C[C@]2(F)P[C@H]12, barrier 64.4 ± 0.8 kcal/mol, ΔE +0.8 ± 0.8 kcal/mol
* CNC[C@@H]1[C@@H](P)[C@H](F)[C@H]2N[C@@H]12, barrier 84.3 ± 0.8 kcal/mol, ΔE +11.5 ± 0.8 kcal/mol
* CNCCC(P)/C(F)=C\C=N, barrier 97.4 ± 0.8 kcal/mol, ΔE +11.0 ± 0.8 kcal/mol
* C=C(F)[C@H](P)[C@H](C=N)CNC, barrier 98.0 ± 0.8 kcal/mol, ΔE +14.8 ± 0.8 kcal/mol

* * *

Start: C=C(N)/C(Cl)=C\Br
* NC1=C(Cl)C(Br)C1, barrier 41.0 ± 0.5 kcal/mol, ΔE -2.9 ± 0.5 kcal/mol
* C=C=N.Cl/C=C/Br, barrier 95.2 ± 0.5 kcal/mol, ΔE +30.3 ± 0.5 kcal/mol

* * *

Start: C[C@@H]1C[C@H](C)O[C@@]1(C)Cl
* C=C1O[C@@H](C)C[C@H]1C.Cl, barrier 31.9 ± 0.6 kcal/mol, ΔE +20.6 ± 0.6 kcal/mol
* C=CC[C@@H](C)[C@@](C)(O)Cl, barrier 70.0 ± 0.6 kcal/mol, ΔE +15.8 ± 0.6 kcal/mol
* C/C(Cl)=C(/C)CC(C)O, barrier 93.2 ± 0.6 kcal/mol, ΔE +14.6 ± 0.7 kcal/mol

* * *

Start: C=C(F)/N=C\F.C=C1SC1CBr
* C=C(F)[N-][C@@H](F)CC1=[S+][C@H]1CBr, barrier 29.9 ± 2.2 kcal/mol, ΔE +23.8 ± 2.2 kcal/mol
* FC1=N[C@@H](F)C[C@@]2(C1)S[C@H]2CBr, barrier 32.2 ± 0.8 kcal/mol, ΔE -57.1 ± 0.8 kcal/mol
* FC1=N[C@@H](F)[C@@]2(CC1)S[C@H]2CBr, barrier 36.1 ± 0.9 kcal/mol, ΔE -57.5 ± 0.8 kcal/mol